Lowest calculated barriers found (gas phase, no zero-point energy; reactants and products apart; closed-shell steps only)

Start: COC1C=N1.O=Cc1cccs1

| product | barrier (kcal/mol) | reaction energy (kcal/mol) |
|---|---|---|
| CO[C@@H]1[C@@H]2N1[C@H]1C=C[C@]2(C=O)S1 | 29 ± 1 | 0 ± 1 |
| COC1=NC1OCc1cccs1 | 39 ± 1 | -10 ± 1 |
| COC1=N[C@@H]1[C@@H]1C=C(C=O)SC1 | 41 ± 1 | -10 ± 1 |
| COC1=N[C@@H]1[C@H]1C=C(C=O)SC1 | 45 ± 1 | -10 ± 1 |
| CO[C@@H]1CN1[C@@H]1C=CSC1=C=O | 45 ± 1 | +1 ± 1 |
| CO[C@@H]1CN1[C@H]1C=CSC1=C=O | 47 ± 1 | +3 ± 1 |
| COC1=CN1C1C=C(C=O)SC1 | 59 ± 1 | +35 ± 1 |


Start: C/C(F)=C1\NC(N)(O)CO1

| product | barrier (kcal/mol) | reaction energy (kcal/mol) |
|---|---|---|
| C/C(F)=C1\N=C(N)CO1.O | 46 ± 1 | -1 ± 1 |
| C/C(F)=C1\NC(=N)CO1.O | 47 ± 1 | +8 ± 1 |
| C/C(F)=C1\N=C(O)CO1.N | 48 ± 1 | +3 ± 1 |
| C/C(F)=C(\N)OCC(=N)O | 55 ± 1 | +3 ± 1 |
| CC(F)=C=NC(N)(O)CO | 74 ± 1 | +22 ± 1 |


Start: C[C@]12C[C@](N)(CN1)C2

| product | barrier (kcal/mol) | reaction energy (kcal/mol) |
|---|---|---|
| C=C(N)CNC(=C)C | 53 ± 2 | -3 ± 1 |
| C[C@@]12[CH-][C@@](N)(C[NH2+]1)C2 | 73 ± 1 | +68 ± 1 |
| C=C1CC(N)(CN)C1 | 76 ± 1 | +7 ± 1 |
| CC1(C)CC(=N)CN1 | 82 ± 1 | -17 ± 1 |


Start: C[C@@]12OC[C@@H](O1)[C@@H]2N

| product | barrier (kcal/mol) | reaction energy (kcal/mol) |
|---|---|---|
| CC(=O)OC/C=C\N | 59 ± 1 | -31 ± 1 |
| C=C1O[C@H](CO)[C@@H]1N | 59 ± 1 | +5 ± 1 |
| C[C]OC(C=N)CO | 74 ± 1 | +46 ± 1 |
| C[C@]1(O)OC[C-]2[NH2+][C@@H]21 | 76 ± 1 | +39 ± 1 |
| CC1(C=N)OCCO1 | 87 ± 1 | -10 ± 1 |


Start: C[C@@H]1N2C[C@@]1(S)CN2

| product | barrier (kcal/mol) | reaction energy (kcal/mol) |
|---|---|---|
| CCN1CC(=S)CN1 | 59 ± 1 | -16 ± 1 |
| CC1C(=S)CNN1C | 61 ± 1 | -18 ± 1 |


Start: FC[C@@]12C[C@@H]1O2.PC(S)/C=C/Br

| product | barrier (kcal/mol) | reaction energy (kcal/mol) |
|---|---|---|
| O=C(CF)C[C@@H]1[C@@H](Br)[C@@H]1[C@@H](P)S | 37 ± 2 | -76 ± 1 |